[R]C1=CC2CCC1C2: computed barriers against R (gas phase, no zero-point energy; closed-shell steps only; lowest routes found)

R = methyl: CC1=C[C@@H]2CC[C@H]1C2 → C=CC1CC=C(C)C1

R,barrier / kJ/mol,reaction energy / kJ/mol
H,315 ± 1,33 ± 1
oxiranyl,316 ± 2,35 ± 2
methyl,319 ± 2,34 ± 1
cyanomethyl,320 ± 3,36 ± 3
trimethylsilyl,320 ± 3,39 ± 3
chloro,321 ± 2,34 ± 2
acetoxy,322 ± 2,35 ± 2
trifluoromethyl,322 ± 3,36 ± 3
trifluoromethoxy,322 ± 4,33 ± 4
cyano,323 ± 3,41 ± 3
isopropyl,323 ± 2,35 ± 2
dihydroxyboryl,323 ± 3,39 ± 3
methoxy,325 ± 2,34 ± 2
carbamoyl,325 ± 3,39 ± 3
dimethylamino,333 ± 3,36 ± 3